Calculated barriers for different R in [R]C(C=C)NC=C ([3,3] sigmatropic shift) (gas phase, no zero-point energy; lowest routes found; ±0.6 kcal/mol)

R = 4-chlorophenyl: C=CNC(C=C)c1ccc(Cl)cc1 → N=CCC/C=C/c1ccc(Cl)cc1

| R | barrier relative to R = H (kcal/mol) | reaction energy (kcal/mol) |
|---|---|---|
| acetyl | -3.8 | -10.2 |
| silyl | -3.3 | -10.0 |
| phenyl | -2.8 | -11.0 |
| 2-thienyl | -2.5 | -11.1 |
| dimethylphosphino | -2.3 | -9.1 |
| tert-butyl | -2.3 | -8.6 |
| methyl | -1.7 | -8.1 |
| fluoromethyl | -1.7 | -8.1 |
| propargyl | -1.5 | -6.6 |
| carboxy | -1.5 | -9.8 |
| dimethylamino | -1.0 | -10.0 |
| difluoromethyl | -0.9 | -6.5 |
| trifluoromethyl | -0.8 | -9.2 |
| benzyl | -0.7 | -7.0 |
| hydroxymethyl | -0.5 | -6.8 |
| chloromethyl | -0.5 | -6.9 |
| H | 0.0 | -7.3 |
| methoxymethyl | 0.1 | -7.3 |
| cyanomethyl | 0.1 | -6.4 |
| methylthio | 0.5 | -8.5 |
| 4-(trifluoromethyl)phenyl | 1.0 | -11.4 |
| 4-chlorophenyl | 1.2 | -10.9 |
| 4-fluorophenyl | 1.2 | -10.8 |
| cyano | 1.4 | -12.4 |
| 2-furyl | 1.7 | -11.3 |
| 4-aminophenyl | 1.8 | -9.7 |
| amino | 2.8 | -8.2 |
| oxiranyl | 3.0 | -9.2 |
| methoxy | 4.0 | -6.9 |
| 4-cyanophenyl | 4.6 | -11.7 |
| mercapto | 5.3 | -7.8 |
| isopropenyl | 5.3 | -11.8 |
| fluoro | 5.5 | -0.1 |
| 4-pyridyl | 5.7 | -10.8 |
| bromo | 5.8 | -1.4 |
| methoxycarbonyl | 6.5 | -8.8 |
| 2-hydroxyethyl | 6.7 | -7.9 |
| ethyl | 7.3 | -7.4 |
| trifluoromethoxy | 8.5 | -2.7 |
| chloro | 8.5 | -4.6 |
| methylsulfinyl | 9.5 | -5.7 |
(R = H: 35.7 kcal/mol)